Calculated relative energies of isomers, kcal/mol (electronic energies, gas phase; best shapes found)

C/C=C(/S)C#[N+][O-] < C=CC(S)=C=NO < CC1C(=S)/C1=N\O < CC1C(S)=C1N=O
0.0, 10.4 ± 0.5, 22.2 ± 0.5, 41.0 ± 0.5

---

CCC1=CC(CN)(OC)CC1 < CCC#CC(CC)(CN)OC < CCC(C=C1CC1)(CN)OC
0.0, 28.7 ± 0.8, 38.2 ± 0.8

---

Oc1cc(O)nc(S)n1 < O=C1CC(O)=NC(=S)N1 < OC1=NC(=S)N=C(O)C1
0.0, 3.4 ± 0.6, 19.7 ± 0.6

---

CCC(/C=C/O)C(C)C < CC[C@@H]1[C@@H](CO)C[C@H]1C < CC(C)[C@@H]1[C@H](C)[C@H]1CO
0.0, 5.1 ± 0.4, 8.2 ± 0.4

---

OCC[SiH]1CO1 < C[SiH](C=O)CO < OC[Si@@H]1C[C@@H]1O < OC[SiH-]CC=[OH+]
0.0, 4.9 ± 0.4, 27.2 ± 0.4, 40.0 ± 0.4

---

C[C@]1(O)COCC[C@H]1F < C[C@H]1OC[C@](C)(O)[C@@H]1F < C[C@@]1(CO)OCC[C@H]1F < C=C[C@@H](F)[C@@](C)(O)CO
0.0, 2.8 ± 0.7, 4.8 ± 0.6, 14.0 ± 0.6

---

C[C@@]1(O)CCC[C@]1(F)Br < CCCC(F)(Br)C(C)=O < C=C(O)C(F)(Br)CCC
0.0, 4.3 ± 0.6, 16.5 ± 0.6

---

CC1CNC=C1CCCN < C[C@@H]1CNC[C@H]1C/C=C/N < C[C@@H]1CNC[C@@]12C[C@H]2CN < C=CCNC[C@@H]1C[C@H]1CN
0.0, 0.8 ± 0.7, 12.0 ± 0.7, 29.2 ± 0.7

---

CC(N)(N)C=C=O < CC(N)=C=C(N)O < CC(N)(N)C#CO < C/C(N)=C(\N)[C]O
0.0, 15.0 ± 0.5, 32.5 ± 0.5, 35.5 ± 0.5

---

CS[C@@]1(C)C[C@H](C)CS1 < CS[C@@]1(C)C[C@@H](C)CS1 < CS[C@@H](C)[C@H]1SC[C@@H]1C < CS/C(C)=C/C(C)CS < CS[C@@H](C)[C@H]1SC[C@H]1C
0.0, 1.0 ± 0.7, 16.2 ± 0.6, 18.2 ± 0.6, 18.3 ± 0.6